Computed barriers and reaction energies (gas phase, electronic energies; products apart; ±0.7 kcal/mol)

reactant: CN1NC[C:1](C)([NH2:2])[S:3]1
product: CN(NC[C:1](C)=[NH:2])[SH:3]
bonds: broken C1–S3, N2–H4; formed S3–H4
barrier: 44.4 kcal/mol
reaction energy: +13.7 kcal/mol

reactant: C[B:1]1CC/C(=C/N)[CH:2](C)[CH2:3]1
product: C[BH:1]CC/C(=C/N)[C:2](C)=[CH2:3]
bonds: broken B1–C3, C2–H4; formed B1–H4
barrier: 34.3 kcal/mol
reaction energy: +24.3 kcal/mol

reactant: CB1CC/C(=C/[NH2:1])[CH:2](C)[CH2:3]1
product: CB(CC/C(C=[NH:1])=[CH:2]/C)[CH3:3]
bonds: broken N1–H4, C2–C3; formed C3–H4
barrier: 63.7 kcal/mol
reaction energy: +15.1 kcal/mol

reactant: CB1CC/[C:1](=C/[NH2:2])C(C)C1
product: CB1CC[C@H:1](C=[NH:2])[C@@H](C)C1
bonds: broken N2–H3; formed C1–H3
barrier: 70.2 kcal/mol
reaction energy: -1.7 kcal/mol

reactant: CB1CC/C(=C/[NH2:1])[CH:2]([CH3:3])C1
product: CB1CCC(C=[NH:1])=[CH:2]C1.[CH4:3]
bonds: broken N1–H4, C2–C3; formed C3–H4
barrier: 79.5 kcal/mol
reaction energy: +13.3 kcal/mol

reactant: CB1CC/C(=C/N)[CH:1]([CH3:2])[CH2:3]1
product: CB1CC/C(=C/N)[CH:1]=[CH:3]1.[CH4:2]
bonds: broken C1–C2, C3–H4; formed C2–H4
barrier: 91.8 kcal/mol
reaction energy: +9.8 kcal/mol

reactant: CC1CB([CH3:1])CC/[C:2]1=[CH:3]/N
product: C[C@H]1CB2CC[C@@H:2]1[C@@H:3](N)[CH2:1]2
bonds: broken C1–H4; formed C1–C3, C2–H4
barrier: 133.0 kcal/mol
reaction energy: +2.9 kcal/mol